Loss of hydrogen, calculated (gas phase, electronic energies; products apart; closed-shell steps only; ±0.5 kcal/mol)

reaction energy, barrier in kcal/mol
CO/C(O)=C1\CN1 | COC(=O)C1=NC1.[H][H] | 6.3 | 60.0
CC(C)(C)C[SiH2]S | CC1(C)C[SiH](S)C1.[H][H] | 26.9 | 81.3
C/C(=C/N)CBr | C/C(C=N)=C/Br.[H][H] | 34.6 | 75.8
CC(C)(C)C[SiH2]S | CC(C)(C)C[SiH]=S.[H][H] | 28.4 | 50.5
CB1C2=C1CSC2 | CB1C2=CSC=C12.[H][H] | 29.5 | 69.0
C[SiH](O)CO | C[Si](=O)CO.[H][H] | 43.8 | 63.0